Computed reactant, transition state and product (gas phase, no zero-point energy; from a machine-learned potential, ±0.6 kcal/mol)

COC#CC(C)(C)S → COC(S)=C=C(C)C ([1,3] shift of a group)

Reactant (Å):
C -2.09 0.74 2.88
O -1.60 1.57 1.81
C -0.91 0.90 0.92
C -0.27 0.31 0.09
C 0.51 -0.38 -0.94
C 0.80 0.58 -2.10
C 1.81 -0.93 -0.36
S -0.57 -1.76 -1.51
H -2.75 -0.03 2.48
H -1.26 0.28 3.41
H -2.64 1.40 3.54
H 1.34 0.06 -2.88
H -0.13 0.97 -2.51
H 1.41 1.41 -1.74
H 2.42 -0.10 0.01
H 1.60 -1.61 0.46
H 2.37 -1.46 -1.13
H 0.31 -2.25 -2.40

Transition state (Å), 44.2 kcal/mol above it:
C -2.49 -0.20 2.20
O -2.03 0.93 1.41
C -0.94 0.71 0.78
C 0.22 0.85 0.35
C 1.10 0.37 -0.59
C 1.19 1.04 -1.93
C 2.23 -0.51 -0.17
S -0.90 -1.26 -0.80
H -2.72 -1.01 1.52
H -1.71 -0.49 2.90
H -3.37 0.16 2.73
H 1.52 0.32 -2.68
H 0.23 1.46 -2.22
H 1.93 1.84 -1.87
H 3.10 0.12 0.05
H 1.98 -1.08 0.72
H 2.50 -1.19 -0.98
H -1.50 -2.33 -1.37

Product (Å), at -8.9 kcal/mol:
C -2.14 -0.63 2.13
O -2.01 0.14 0.94
C -1.23 -0.47 -0.01
C -0.03 -0.03 -0.32
C 1.15 0.42 -0.66
C 1.31 1.52 -1.67
C 2.41 -0.15 -0.07
S -1.89 -1.91 -0.81
H -2.55 -1.62 1.92
H -1.18 -0.73 2.63
H -2.83 -0.08 2.77
H 1.91 1.17 -2.52
H 0.36 1.87 -2.04
H 1.85 2.36 -1.22
H 3.00 0.65 0.40
H 2.20 -0.91 0.67
H 3.03 -0.58 -0.86
H -3.02 -1.32 -1.22

Changing bonds at start, saddle and product (Å; atoms numbered as listed): C5-S8 1.84, 2.58, 3.84; C3-S8 3.62, 2.53, 1.78